Computed reactions and barriers (electronic energies, gas phase; reactants and products apart; ±0.03 eV)

F[C:4](N1OO1)=[O:3].O=[C:1](CO)[F:2] → O=[C:1](CO)[O:3][C:4](F)(N1OO1)[F:2] (two become one): broken C1-F2; formed C1-O3, F2-C4; barrier 1.52 eV, energy change -0.35 eV

O=[C:3](F)[N:4]1OO1.OC[C:2](F)=[O:1] → O=[C:3](F)[O:1][C:2](F)(CO)[N:4]1OO1 (two become one): broken C3-N4; formed O1-C3, C2-N4; barrier 1.55 eV, energy change -0.42 eV

O=C(F)C[OH:1].O=[C:2](N1OO1)[F:3] → O=C(F)C[O:1][C:2](=O)N1OO1.[FH:3] (exchange): broken O1-H4, C2-F3; formed O1-C2, H4-F3; barrier 1.58 eV, energy change -0.28 eV

F[C:3](N1OO1)=[O:2].O=C(F)C[OH:1] → O=C(F)C[O:1][C:3](F)(N1OO1)[OH:2] (addition): broken O1-H4; formed O1-C3, H4-O2; barrier 1.62 eV, energy change -0.48 eV